Computed reactions, easiest found (gas phase, no zero-point energy; relative to separate molecules; products apart, ions in contact; closed-shell steps only; ±3 kJ/mol)

BrCc1cccs1.[CH2-][S+](C)C

| product | reaction energy (kJ/mol) | barrier (kJ/mol) | kind |
|---|---|---|---|
| C=C1C=CC(C[S+](C)C)S1.[Br-] | -110 | 96 |  |
| C[S+](C)CC1C=C(CBr)S[CH-]1 | 105 | 148 | addition |
| [CH2-][S+](C)CC1(CBr)C=CCS1 | -15 | 279 | addition |

CO[C@]1(C)O[C@@]1(C)N

| product | reaction energy (kJ/mol) | barrier (kJ/mol) | kind |
|---|---|---|---|
| COC(C)(O)C(C)=N | -64 | 90 |  |
| C=C(N)C(C)(O)OC | -39 | 151 |  |

CCOC1CCC(S)=C(Cl)C1

| product | reaction energy (kJ/mol) | barrier (kJ/mol) | kind |
|---|---|---|---|
| CCO.SC1=C(Cl)CC=CC1 | 68 | 306 | loss of ethanol |
| CCOC(CC)CC(Cl)=C=S | 125 | 329 |  |
| CCOC1C=C=C(S)CC1.Cl | 244 | 357 | loss of hydrogen chloride |
| CCOC1CC=C([SH2+])[C-](Cl)C1 | 356 | 389 | [1,3] hydrogen shift |
| C=C(Cl)C(S)C/C=C\OCC | 103 | 392 |  |